Lowest calculated barriers found (electronic energies, gas phase; reactants and products apart)

reaction, reaction energy, barrier (kcal/mol)
CB(C)[C@]1(Cl)NCS[C@@H]1C>>C=[NH+][B-](C)(C)[C@]1(Cl)S[C@@H]1C  7.6 ± 0.7  36.6 ± 0.7
CB(C)[C@]1(Cl)NCS[C@@H]1C>>C=N[C@@](Cl)(B(C)C)[C@@H](C)S  11.7 ± 0.7  54.3 ± 0.7
CB(C)[C@]1(Cl)NCS[C@@H]1C>>CCSC/N=C(\Cl)B(C)C  11.2 ± 0.7  73.7 ± 0.7
COC(C)(Cl)OCS>>C=S.COC(C)(O)Cl  16.6 ± 0.6  45.1 ± 0.6
COC(C)(Cl)OCS>>CC(=O)Cl.COCS  4.1 ± 0.6  69.4 ± 0.6
COC(C)(Cl)OCS>>C=C(Cl)OC.OCS  24.9 ± 0.6  72.2 ± 0.6
O=C1CSC1=S.S=C=NCBr>>O=C1CSC1SC(=S)/N=C\Br  -5.0 ± 0.8  35.7 ± 0.8
O=C1CSC1=S.S=C=NCBr>>O=C1CSC1(S)C(=S)/N=C/Br  0.1 ± 0.8  38.4 ± 2.1
O=C1CSC1=S.S=C=NCBr>>OC1(C(=S)/N=C\Br)CSC1=S  -4.2 ± 0.8  40.9 ± 2.1
O=C1CSC1=S.S=C=NCBr>>O=C1CSSC1=S.[C-]#[N+]CBr  13.6 ± 0.8  42.4 ± 0.8
O=C1CSC1=S.S=C=NCBr>>O=C1C(=S)SCC(=S)N1CBr  -29.2 ± 0.8  52.5 ± 0.9
O=C1CSC1=S.S=C=NCBr>>O=C1CN(CBr)C(=S)SC1=S  -20.5 ± 0.8  64.5 ± 2.1
C/C(N)=N\CS.SCC1BO1>>C/C(N[BH-]1OC1CS)=[NH+]\CS  -34.5 ± 0.8  38.8 ± 0.8
CNSC(=N)N.COCl>>CNSC(=N)NOC.Cl  -0.9 ± 0.6  27.9 ± 0.6
C=C(C#CO)[C@H](C)[C@@H](N)O[SiH3]>>C=C(C#CO)C(C)C=N.O[SiH3]  16.3 ± 0.8  43.8 ± 0.8
C=C(C#CO)[C@H](C)[C@@H](N)O[SiH3]>>C/C=C(\C)C#CO.N=CO[SiH3]  12.7 ± 0.8  55.0 ± 0.8
C=C(C#CO)[C@H](C)[C@@H](N)O[SiH3]>>C[C@@H]1[C@@H](N)O[SiH2][C@@]1(C)C#CO  -21.4 ± 0.8  57.6 ± 0.8
C=C(C#CO)[C@H](C)[C@@H](N)O[SiH3]>>CC(=C=C=O)[C@H](C)[C@@H](N)O[SiH3]  -18.4 ± 0.8  59.0 ± 0.8